Lowest calculated barriers found (gas phase, electronic energies; products apart; closed-shell steps only; machine-learned potential)

From O[C@@]12CCN(SC(F)=S)[C@@H]1C2
1. CC1C(=O)CCN1SC(F)=S; energy change -26.8 ± 0.8 kcal/mol   barrier 59.5 ± 2.2 kcal/mol
2. O=C1CCN(SC(F)=S)CC1; energy change -26.9 ± 0.8 kcal/mol   barrier 70.3 ± 0.8 kcal/mol
3. CCN(SC(F)=S)C1CC1=O; energy change 19.0 ± 0.8 kcal/mol   barrier 96.0 ± 0.8 kcal/mol

From C=C(CO)OCN(C)N
1. CN1COC(C)(CO)N1; energy change -17.4 ± 0.6 kcal/mol   barrier 60.2 ± 0.6 kcal/mol
2. C#CCO.CN(N)CO; energy change 34.6 ± 0.6 kcal/mol   barrier 85.5 ± 0.6 kcal/mol
3. C=COCN(C)N.C=O; energy change 21.8 ± 0.6 kcal/mol   barrier 110.6 ± 0.7 kcal/mol  (loss of formaldehyde)

From ClC[C@@H]1[C@H]2CCC[C@@H]12
1. ClCC=C1CCCC1; energy change -5.0 ± 0.6 kcal/mol   barrier 68.0 ± 2.1 kcal/mol
2. ClCCC1=CCCC1; energy change -6.1 ± 0.6 kcal/mol   barrier 69.6 ± 2.1 kcal/mol
3. C=C1[C@H]2CCC[C@@H]12.Cl; energy change 28.7 ± 0.6 kcal/mol   barrier 73.3 ± 0.6 kcal/mol  (loss of hydrogen chloride)
4. ClCCC1C=CCC1; energy change -5.1 ± 0.6 kcal/mol   barrier 77.4 ± 0.6 kcal/mol
5. Cl/C=C\C1CCCC1; energy change -2.6 ± 0.6 kcal/mol   barrier 83.3 ± 0.6 kcal/mol

From C=C(CCCC)OC
1. C=C(C)OC.C=CC; energy change 22.6 ± 0.3 kcal/mol   barrier 61.4 ± 0.3 kcal/mol  (loss of propene)
2. CCCCC(=O)CC; energy change -21.5 ± 0.3 kcal/mol   barrier 77.2 ± 0.3 kcal/mol  ([1,3] shift of a group)
3. C=C=CCCC.CO; energy change 34.3 ± 0.3 kcal/mol   barrier 85.3 ± 0.3 kcal/mol  (loss of methanol)
4. CCCCC1CCO1; energy change 5.1 ± 0.3 kcal/mol   barrier 85.7 ± 0.3 kcal/mol
5. CO[C@@]1(C)CC[C@@H]1C; energy change 4.9 ± 0.3 kcal/mol   barrier 102.6 ± 0.3 kcal/mol